Computed reactions, easiest found (gas phase, electronic energies; from a machine-learned potential, ±0.5 kcal/mol)

Start: CC(/N=C/[O-])[NH+]=O
* CC(N=C=O)NO, reaction energy -53.7 kcal/mol; Ea = 4.1 kcal/mol  ([1,5] hydrogen shift)